Computed reactions and barriers (gas phase, no zero-point energy; relative to separate molecules; ±0.8 kcal/mol)

C1=C[C@]2([SH:1])C[C@H]12.O=C(F)O[CH:3]=[O:2]>>O=C(F)O[C@@H:3]([S:1][C@]12C=C[C@H]1C2)[OH:2]
broken S1–H4; formed S1–C3, H4–O2
barrier 39.7 kcal/mol, energy change -12.8 kcal/mol